Addition, calculated reaction energy and barrier (electronic energies, gas phase; relative to separate molecules; from a machine-learned potential, ±0.8 kcal/mol)

reaction energy, barrier in kcal/mol
C=CCC#CO.CCC1=CON1C>>C=CCC(=C=O)[C@@H]1ON(C)[C@H]1CC  -57.4  11.2
C=C(C=O)SC.NCOC#CO>>CSC(C=O)CC(=C=O)OCN  -51.1  14.9
S=c1occs1.[SiH3]C1=NN1>>[SiH3]C1(C2CSC(=S)O2)N=N1  -35.7  23.0
C=C(S)/C=N/S.CC1=C(F)P1O>>C[C@@]1(CC(=S)/C=N/S)[C@@H](F)P1O  -33.1  28.9
CP1=CC=1[SiH3].C[C@@H]1O[C@@]1(F)S>>C[C@@H]1O[C@@]1(F)S[C@@]1([SiH3])CP1C  -36.0  38.4
C1=NCNON1.CC=C=C(C)Br>>C/C(Br)=C/[C@@H](C)[C@@H]1N=CNON1  -38.9  38.4
C=Cc1ccno1.CC(=S)OCN>>C=C(OCN)SC(C)c1ccno1  -3.2  39.4
CN(C=N)CO.O=CC(=O)S>>CN(C=N)COC(O)(S)C=O  -5.1  45.6
C=CC(F)Br.CSC(C)=O>>CSC(C)(O)C/C=C(\F)Br  -3.3  45.6
OC(F)C=S.OCC(F)CO>>OC[C@@H](F)COSC[C@H](O)F  -8.7  46.7